Calculated reactions, lowest barriers found (gas phase, electronic energies; relative to the pair in contact; products in contact; closed-shell steps only; machine-learned potential)

# C=C[O-].N#C/C=C/c1ccc(C#N)cc1

| product | barrier (eV) | reaction energy (eV) | kind |
|---|---|---|---|
| C=COC(C#N)[CH-]c1ccc(C#N)cc1 | 0.31 ± 0.05 | 0.08 ± 0.05 | addition |

# N#C/C=C\Cc1ccccc1.[OH-]

| product | barrier (eV) | reaction energy (eV) | kind |
|---|---|---|---|
| N#C[CH-]C(O)Cc1ccccc1 | 0.21 ± 0.04 | -0.42 ± 0.04 | addition |
| N#C[CH-]C(CO)c1ccccc1 | 3.93 ± 0.04 | -0.35 ± 0.04 |  |

# C/C=C/C#N.C=C[O-]

| product | barrier (eV) | reaction energy (eV) | kind |
|---|---|---|---|
| C=CO.C=C[CH-]C#N | 0.41 ± 0.02 | 0.19 ± 0.02 | hydrogen transfer between molecules |
| C=C[CH-]C#N.CC=O | 0.73 ± 0.02 | -0.10 ± 0.02 | hydrogen transfer between molecules |
| C[C@H]1C=C=NC[C@H]1[O-] | 2.38 ± 0.03 | 1.94 ± 0.02 | [4+2] cycloaddition |
| C=CO/C=C\C.[C-]#N | 2.80 ± 0.02 | 0.57 ± 0.02 | substitution at carbon |

# N#C/C=C/CCl.[Cl-]

| product | barrier (eV) | reaction energy (eV) | kind |
|---|---|---|---|
| C=CC(Cl)C#N.[Cl-] | 1.20 ± 0.02 | 0.34 ± 0.02 |  |

# N#C/C=C/C(N)=O.[Cl-]

| product | barrier (eV) | reaction energy (eV) | kind |
|---|---|---|---|
| NC(=O)/C=C\Cl.[C-]#N | 3.63 ± 0.02 | 2.19 ± 0.02 | substitution at carbon |

# CO/C=C\C#N.[Cl-]

| product | barrier (eV) | reaction energy (eV) | kind |
|---|---|---|---|
| CCl.N#C/C=C\[O-] | 0.83 ± 0.02 | 0.22 ± 0.02 | substitution at carbon |